Loss of water, calculated (gas phase, no zero-point energy; closed-shell steps only; ±0.6 kcal/mol)

barrier in kcal/mol
C=C=C(CO)C(C)(Br)ON>>C#CC(=C)C(C)(Br)ON.O  68
CP1CC(O)(CN)SCN1>>CP1C=C(CN)SCN1.O  69
CC(C)[C@@H](O)[C@H]1COCO1>>CC(C)/C=C1\COCO1.O  76
CCC(O)CSNC>>C/C=C\CSNC.O  76